[1,2] shift of a group, calculated (gas phase, no zero-point energy; closed-shell steps only; machine-learned potential)

barrier in kcal/mol
- B[C@@H]1C(C)=C(O)[C@H]1Cl → CC1=C[BH2-]C(Cl)C1=[OH+]: 18 ± 1
- C=C(N=N)C1=CCC1 → [NH-][N+]#CCC1=CCC1: 59 ± 1
- CC(C)C1CONCO1 → CC(C)C1C[NH+]([O-])CO1: 60 ± 2
- O=C1CCPCS1 → C=[PH]1CCC(=O)S1: 66 ± 2
- CCP(CNC)C(C)O → CC=P(O)(CC)CNC: 71 ± 1
- O=[N+]([O-])/C=C\O → O=NO/C=C\O: 72 ± 1